Lowest calculated barriers found (gas phase, no zero-point energy; relative to separate molecules; products apart, ions in contact; closed-shell steps only)

C=C[C@@]1(Br)NCN[C@H]1C

| product | barrier (kcal/mol) | reaction energy (kcal/mol) |
|---|---|---|
| C=CC1=[NH+]CNC1C.[Br-] | 12 ± 1 | 0 ± 1 |
| C=CC(=N)C(C)[NH+]=C.[Br-] | 24 ± 1 | 16 ± 1 |
| C[C@@H]1NCN=C1[C@@H](C)Br | 57 ± 1 | -10 ± 1 |

C#CN/C=N/C.N#CN1CC1Cl

| product | barrier (kcal/mol) | reaction energy (kcal/mol) |
|---|---|---|
| C/N=C/N=C=CC(=N)N1CC1Cl | 26 ± 1 | -32 ± 1 |
| C/N=C/N=C=CC(Cl)CN=C=N | 40 ± 2 | -46 ± 1 |
| C/N=C/N=C=C/N=C/N1CC1Cl | 44 ± 1 | -19 ± 1 |
| C#CN[C@@H]1N=C=NC[C@@H](Cl)N1C | 44 ± 2 | -17 ± 1 |

CN[C@@H]1C[C@](C)(O)N(C)O1

| product | barrier (kcal/mol) | reaction energy (kcal/mol) |
|---|---|---|
| C/C(O)=[N+](/C)[O-].C=CNC | 47 ± 1 | 36 ± 1 |
| C/N=C/CC(C)(O)N(C)O | 55 ± 1 | 7 ± 1 |
| C/N=C\CC(C)(O)N(C)O | 60 ± 1 | 12 ± 1 |
| C=N[C@@](C)(O)C[C@H](O)NC | 61 ± 1 | -26 ± 1 |
| CNOC(CC(C)=O)NC | 68 ± 1 | 7 ± 1 |
| C=C(O)CC(NC)ONC | 73 ± 1 | 19 ± 1 |
| CNC(C)ON(C)C(C)=O | 81 ± 1 | -3 ± 1 |
| C=C1CC(NC)ON1C.O | 84 ± 1 | 21 ± 1 |

CO[SiH2]C[Si](C)(C)C

| product | barrier (kcal/mol) | reaction energy (kcal/mol) |
|---|---|---|
| CO[Si](C)(C)C[SiH2]C | 69 ± 1 | -1 ± 1 |
| C=[SiH]OC.C[SiH](C)C | 69 ± 1 | 56 ± 1 |
| CO[SiH](C)C[SiH](C)C | 75 ± 1 | 0 ± 1 |
| CO/[SiH]=C/[Si](C)(C)C.[H][H] | 79 ± 1 | 52 ± 1 |
| C=O.C[Si](C)(C)C[SiH3] | 80 ± 1 | 49 ± 1 |
| C.CO[SiH2]C=[Si](C)C | 84 ± 1 | 45 ± 1 |
| C[Si](C)(C)C[SiH]1CO1.[H][H] | 88 ± 1 | 47 ± 1 |
| C.C[Si](C)(C)C[SiH]=O | 89 ± 1 | 15 ± 1 |
| C.C[Si]1(C)CO[SiH2]C1 | 95 ± 1 | 10 ± 1 |
| C[SiH](O)C[Si](C)(C)C | 111 ± 2 | -24 ± 1 |

NC(=O)C[SiH2]Br

| product | barrier (kcal/mol) | reaction energy (kcal/mol) |
|---|---|---|
| C=C(N)O[SiH2]Br | 24 ± 1 | 3 ± 1 |
| C=C=O.N[SiH2]Br | 39 ± 1 | 24 ± 1 |
| N=C(O)C[SiH2]Br | 46 ± 1 | 12 ± 1 |
| N/C(O)=C/[SiH2]Br | 56 ± 1 | 18 ± 1 |

C=C(C)NCC.NCC1C=C1Br

| product | barrier (kcal/mol) | reaction energy (kcal/mol) |
|---|---|---|
| CC/N=C(\C)C[C@@H]1[C@@H](Br)[C@H]1CN | 17 ± 1 | -53 ± 1 |
| CCNC(C)(C)NCC1C=C1Br | 54 ± 1 | -15 ± 1 |

F[C@@]12CO[C@@H](CN1)O2

| product | barrier (kcal/mol) | reaction energy (kcal/mol) |
|---|---|---|
| OC1CNC(F)=CO1 | 44 ± 1 | 4 ± 1 |
| OC1(F)COC=CN1 | 53 ± 1 | -5 ± 1 |
| OC1CN=C(F)CO1 | 59 ± 1 | -6 ± 1 |
| C=[O+][CH-]CNC(=O)F | 63 ± 1 | 41 ± 1 |
| NCC1OC=C(F)O1 | 76 ± 1 | 18 ± 1 |
| C1OC2CN=C1O2.F | 87 ± 1 | 66 ± 1 |

CP(C)[SiH2]CCC(=O)O

| product | barrier (kcal/mol) | reaction energy (kcal/mol) |
|---|---|---|
| CP(C)[Si@@H]1CC[C@H](O)O1 | 48 ± 1 | -20 ± 1 |
| CPC.O=C1CC[SiH2]O1 | 50 ± 1 | -6 ± 1 |
| CCC(=O)O[SiH2]P(C)C | 66 ± 1 | -23 ± 1 |
| CC[SiH2]P(C)C.O=C=O | 76 ± 1 | -5 ± 1 |
| CP(C)[SiH2]CC=C=O.O | 81 ± 1 | 38 ± 1 |
| CP[Si@@H]1CC[C@@](C)(O)O1 | 83 ± 1 | -22 ± 1 |